Isomers by computed energy, kcal/mol (gas phase, no zero-point energy; best shapes found; from a machine-learned potential, ±0.5 kcal/mol)

| isomer | energy |
|---|---|
| C[C@@H]1CC(=O)[C@@H](C=O)C1 | 0 |
| C[C@@H]1CC(=O)[C@H](C=O)C1 | 0 |
| CC1C=C(CO)C(=O)C1 | 4 |
| C[C@@H]1CC(=O)[C@@]2(CO2)C1 | 23 |
| C[C@@H]1C=C(O)[C@@]2(CO2)C1 | 30 |
| C[C@H](C=C=O)C[C@H]1CO1 | 45 |
| C=CCC1(C(=C)O)CO1 | 48 |

---

| isomer | energy |
|---|---|
| N[C@@H](O)[C@@]1(O)CN1 | 0 |
| C/C(=N/O)C(N)O | 14 |
| C/C(=[NH+]/[O-])C(N)O | 23 |
| C=C(NO)C(N)O | 29 |
| C[C@@]1([C@@H](N)O)NO1 | 29 |

---

| isomer | energy |
|---|---|
| CC1=CC[C@@H](C)C[C@H]1C | 0 |
| C=CC(=C)C(C)CCC | 23 |
| C=CCC(C)/C(C)=C\C | 24 |
| C=C[C@@]1(C)[C@H](C)C[C@@H]1C | 26 |
| C=CC[C@@H](C)[C@H](C)C=C | 27 |

---

| isomer | energy |
|---|---|
| C/C(C#N)=C\C=C\SCl | 0 |
| C[C@@]1(C#N)[C@H](C=S)[C@@H]1Cl | 11 |
| C[C@]1(C#N)[C@@H]2[C@H](SCl)[C@@H]21 | 32 |
| CC(=C=N)C1C=C1SCl | 61 |

---

| isomer | energy |
|---|---|
| NC1=NC(Cl)(CS)CC1 | 0 |
| N=C1CCC(Cl)(CS)N1 | 2 |
| NC1=CCC(Cl)(CS)N1 | 14 |

---

| isomer | energy |
|---|---|
| C/C(=C\NCP=S)CCl | 0 |
| CNC(P=S)/C(C)=C\Cl | 2 |
| C/C(=C/Cl)CNCP=S | 5 |
| C/C(=C/Cl)C1NCP1S | 6 |

---

| isomer | energy |
|---|---|
| C=C(F)CCC(=O)NC | 0 |
| CNC(=O)[C@@H]1C[C@@]1(C)F | 5 |
| C=C(F)C/C=C(\O)NC | 25 |

---

| isomer | energy |
|---|---|
| CC[C@@]12O[C@@H](F)O[C@@H]1NC2=N | 0 |
| CCC1=COC(F)ONC1=N | 35 |
| CCC1=C2NO[C@@H](F)O[C@@H]1N2 | 96 |

---

| isomer | energy |
|---|---|
| CC#CC1=CSC1 | 0 |
| C=C(C#CC)C=S | 0 |
| C=C=C=C(C)C=S | 5 |
| CC1=C=C2CC2S1 | 45 |

---

| isomer | energy |
|---|---|
| COc1scc(S)c1P | 0 |
| COc1sc(S)cc1P | 0 |
| COC1=C(P)[C@@H]2S[C@@H]2S1 | 13 |